Computed activation energies (electronic energies, gas phase; closed-shell steps only; from a machine-learned potential, ±0.6 kcal/mol)

From C/C=C/[C@]1(CC)N[C@H]1C

| product | barrier (kcal/mol) |
|---|---|
| C/C=C/C(CC)=C(/C)N | 60.6 |
| C=C.CC/C=C1\NC1C | 70.7 |
| C=C/C=C(\CC)C(C)N | 78.7 |
| C=CC.CCC1=NC1C | 105.1 |